Computed reactions, easiest found (gas phase, electronic energies; products in contact; machine-learned potential, ±0.6 kcal/mol)

Reactant: [OH+]=C(CCl)C(F)(F)F
Product: OC(F)(CCl)[C+](F)F
Barrier: 33.8 kcal/mol
Reaction energy: 30.5 kcal/mol

Reactant: [OH+]=C(CCl)C(F)(F)F
Product: F.O/C(=C\Cl)[C+](F)F
Barrier: 49.5 kcal/mol
Reaction energy: 10.8 kcal/mol

Reactant: [OH+]=C(CCl)C(F)(F)F
Product: [OH+]=C(CF)C(F)(F)Cl
Barrier: 50.3 kcal/mol
Reaction energy: 11.0 kcal/mol

Reactant: [OH+]=C(CCl)C(F)(F)F
Product: Cl.FC(F)(F)C1=[O+]C1
Barrier: 58.7 kcal/mol
Reaction energy: 49.1 kcal/mol